Computed reactions, easiest found (gas phase, electronic energies; reactants and products apart; ±0.6 kcal/mol)

CN.O=COO
* C[NH2+][O-].O=CO, Ea = 13.3 kcal/mol; ΔE -8.6 kcal/mol
* CNC=O.OO, Ea = 31.9 kcal/mol; ΔE -3.3 kcal/mol

N#CCN.O=COO
* N#CC[NH2+][O-].O=CO, Ea = 19.6 kcal/mol; ΔE -1.1 kcal/mol
* N#CCNC=O.OO, Ea = 38.1 kcal/mol; ΔE 0.7 kcal/mol
* NC=C=NC(O)OO, Ea = 49.5 kcal/mol; ΔE 26.8 kcal/mol  (addition)

COCN.O=COO
* C=N.COC(O)OO, Ea = 33.2 kcal/mol; ΔE 15.3 kcal/mol